Computed activation energies (gas phase, no zero-point energy; relative to separate molecules; closed-shell steps only; from a machine-learned potential)

{
 "reactant": "C[C@H](O)N[C@H](CBr)[C@H](C)F",
 "reactions_kj_mol": [
  {
   "product": "CC=O.C[C@H](F)[C@H](N)CBr",
   "barrier": 171,
   "error": 3,
   "type": "loss of acetaldehyde"
  },
  {
   "product": "C/C=N/[C@H](CBr)[C@H](C)F.O",
   "barrier": 239,
   "error": 3,
   "type": "loss of water"
  },
  {
   "product": "C/C=N\\[C@H](CBr)[C@H](C)F.O",
   "barrier": 246,
   "error": 3,
   "type": "loss of water"
  },
  {
   "product": "C.C[C@H](F)[C@@H](CBr)/N=C\\O",
   "barrier": 388,
   "error": 9,
   "type": "loss of methane"
  }
 ]
}

---

{
 "reactant": "C=NC(C)C(=C)N(C)C=S",
 "reactions_kj_mol": [
  {
   "product": "C=C1C(C)=NCSCN1C",
   "barrier": 178,
   "error": 3
  },
  {
   "product": "C=N[C@H](C)C1=[N+](C)[C@@H]([S-])C1",
   "barrier": 223,
   "error": 3,
   "type": "ring closure (ring of 4)"
  },
  {
   "product": "CC1=NCCC1N(C)C=S",
   "barrier": 283,
   "error": 3
  },
  {
   "product": "C=C1C(C)=NCC(S)N1C",
   "barrier": 306,
   "error": 9
  },
  {
   "product": "C#CN(C)C=S.C/C=N/C",
   "barrier": 317,
   "error": 3
  }
 ]
}

---

{
 "reactant": "C[C@]1(Br)CS[C@H](F)N1CCl",
 "reactions_kj_mol": [
  {
   "product": "CC(Br)(C=S)N(CF)CCl",
   "barrier": 306,
   "error": 3
  },
  {
   "product": "C[C@H](Br)CS[C@H](F)/N=C/Cl",
   "barrier": 361,
   "error": 9
  }
 ]
}

---

{
 "reactant": "CBN.CC(S)OCO",
 "reactions_kj_mol": [
  {
   "product": "C.CC(S)OCOBN",
   "barrier": 181,
   "error": 3
  },
  {
   "product": "CB(N)O.COC(C)S",
   "barrier": 248,
   "error": 3
  },
  {
   "product": "CB(N)CC(S)OCO.[H][H]",
   "barrier": 255,
   "error": 3
  },
  {
   "product": "CB(N)OC(C)S.CO",
   "barrier": 256,
   "error": 3
  }
 ]
}